Easiest reactions found, calculated (gas phase, no zero-point energy; reactants and products apart; ±0.8 kcal/mol)

product, reaction energy, barrier (kcal/mol)

Reactions of ClC1=C2CC2N1.N=CC(O)CO
ClC1=N[C@@H]2C[C@H]12.N=CC(O)CO	-43.6	26.7  (hydrogen shift, carried by another molecule)